Loss of fluoromethane: 12 computed examples (electronic energies, gas phase; products apart; closed-shell steps only)

(barrier, reaction energy; kcal/mol)
C/N=C(\F)C(=O)F | CF.N#CC(=O)F | 90 ± 1 | 17 ± 1
C[C@H](N)[C@H](N)CF | CC(N)C=N.CF | 87 ± 1 | 22 ± 1
O=C(CF)NCS | CF.O=C=NCS | 112 ± 1 | 22 ± 1
CN(N)C(F)(F)ON | CF.N/N=C(\F)ON | 95 ± 1 | 25 ± 1
C=C1NCC(F)(F)N1C | C=C1N=C(F)CN1.CF | 94 ± 1 | 26 ± 1
CP(C)CNC(=O)CF | CF.CP(C)CN=C=O | 111 ± 1 | 21 ± 1
C/C(=[NH+]/N)O[B-](F)(F)F | CF.NN[C]OB(F)F | 113 ± 1 | 85 ± 1
CP(C)CC(=O)NCCF | C=NC(=O)CP(C)C.CF | 95 ± 1 | 36 ± 1
COCCC(=O)NCCF | C=NC(=O)CCOC.CF | 96 ± 2 | 37 ± 1
CNC(=O)CF | CF.CN=C=O | 110 ± 1 | 20 ± 1
CC(=O)NCCF | C=NC(C)=O.CF | 126 ± 1 | 36 ± 1
CO[C@H](F)[C@@H](S)CC#N | CF.N#CCC(S)C=O | 81 ± 1 | 15 ± 1